Calculated reactions (electronic energies, gas phase; ±0.7 kcal/mol)

reaction, barrier (kcal/mol)
C=CC[C@@H](C)[C@H](O)N(C)C>>C=CCC(C)C=O.CNC,37.4